Computed reactions, easiest found (electronic energies, gas phase; reactants and products apart; closed-shell steps only; from a machine-learned potential)

Start: CC(=S)N(C)CS

| product | barrier (kJ/mol) | reaction energy (kJ/mol) | kind |
|---|---|---|---|
| C/N=C(\C)S.C=S | 158 ± 2 | +149 ± 2 |  |
| C/C(S)=[N+](/C)C[S-] | 189 ± 2 | +141 ± 2 | [1,5] hydrogen shift |
| C=S.CNC(C)=S | 190 ± 2 | +93 ± 2 |  |
| C=C(S)N(C)CS | 245 ± 2 | +80 ± 2 | [1,3] hydrogen shift |
| C=[N+](C)C(C)([S-])S | 253 ± 2 | +153 ± 2 | [1,3] shift of a group |
| CS/C(C)=N/CS | 283 ± 2 | +25 ± 2 | [1,3] shift of a group |
| C=C([S-])[NH+](C)CS | 309 ± 2 | +146 ± 2 | [1,3] hydrogen shift |
| CN1[C@H](S)[C@@]1(C)S | 351 ± 2 | +113 ± 2 |  |

---

Start: CO[C@H]1C[C@@H](CO)[C@@H](C)C1

| product | barrier (kJ/mol) | reaction energy (kJ/mol) | kind |
|---|---|---|---|
| CO.C[C@H]1C=CC[C@H]1CO | 311 ± 2 | +80 ± 2 | loss of methanol |
| CO[C@@H]1CC[C@H](C)[C@@H]1CO | 430 ± 2 | +12 ± 2 |  |

---

Start: C=C(CO)NC(C)C

| product | barrier (kJ/mol) | reaction energy (kJ/mol) | kind |
|---|---|---|---|
| CC(C)NC1(C)CO1 | 199 ± 2 | +49 ± 2 |  |
| C=CC.CC(=N)CO | 240 ± 2 | +60 ± 2 | loss of propene |
| C=C(N)CO.C=CC | 329 ± 2 | +83 ± 2 | loss of propene |
| C=CNC(C)C.C=O | 430 ± 2 | +91 ± 2 | loss of formaldehyde |

---

Start: C=NC(F)=C=S.CC(=N)CN=O

| product | barrier (kJ/mol) | reaction energy (kJ/mol) | kind |
|---|---|---|---|
| C=N[C@]1(F)S[C@@H]1CC(=N)CN=O | 185 ± 4 | -140 ± 4 |  |

---

Start: COCC1=NC[C@H](O)[C@@]1(C)O

| product | barrier (kJ/mol) | reaction energy (kJ/mol) | kind |
|---|---|---|---|
| COCC1=C(C)C(O)C=N1.O | 282 ± 3 | +71 ± 3 | loss of water |
| CO/C=C1/NC[C@H](O)[C@@]1(C)O | 305 ± 3 | +27 ± 3 | [1,3] hydrogen shift |
| C=N[C@H](COC)[C@](C)(O)C=O | 328 ± 3 | +51 ± 3 |  |
| C/N=C(/COC)C(C)(O)C=O | 375 ± 3 | +70 ± 3 |  |
| COC/C=N/CC(O)C(C)=O | 378 ± 3 | +36 ± 3 |  |

---

Start: C#CC1C=C1.OC1N=CSN1

| product | barrier (kJ/mol) | reaction energy (kJ/mol) | kind |
|---|---|---|---|
| C#C[C@H]1C[C@@H]1[C@@H]1N=C(O)NS1 | 122 ± 3 | -249 ± 3 | addition |
| O[C@H]1NS[C@H](C=C=C2C=C2)N1 | 154 ± 3 | -49 ± 3 | addition |
| OC1NSCN1C=C=C1C=C1 | 178 ± 3 | -28 ± 3 | addition |

---

Start: C=C(C)/C(C)=C(/F)Cl

| product | barrier (kJ/mol) | reaction energy (kJ/mol) | kind |
|---|---|---|---|
| CC1=C(C)C(F)(Cl)C1 | 168 ± 2 | -16 ± 2 | ring closure (ring of 4) |

---

Start: S=C1CCC(Cl)SC1

| product | barrier (kJ/mol) | reaction energy (kJ/mol) | kind |
|---|---|---|---|
| Cl.S=C1CC=CSC1 | 178 ± 2 | +61 ± 2 | loss of hydrogen chloride |
| C=C(S)CCC(=S)Cl | 232 ± 2 | +67 ± 2 |  |
| SC1=CSC(Cl)CC1 | 233 ± 2 | -2 ± 2 | [1,3] hydrogen shift |
| C=C1CCC(Cl)SS1 | 240 ± 9 | -4 ± 2 | [1,3] shift of a group |
| SC1=CCC(Cl)SC1 | 244 ± 2 | +8 ± 2 | [1,3] hydrogen shift |
| S=CC(=S)CCCCl | 305 ± 9 | +65 ± 2 |  |
| S=C(CS)C/C=C\Cl | 314 ± 9 | +74 ± 2 |  |

---

Start: CS(=O)(=O)C1C=C(C(F)F)C1

| product | barrier (kJ/mol) | reaction energy (kJ/mol) | kind |
|---|---|---|---|
| C=C(/C=C/S(C)(=O)=O)C(F)F | 154 ± 3 | -34 ± 3 | ring opening |
| C=C(/C=C\S(C)(=O)=O)C(F)F | 159 ± 3 | -14 ± 3 | ring opening |
| C=S(=O)(O)C1C=C(C(F)F)C1 | 261 ± 3 | +189 ± 3 | [1,3] hydrogen shift |
| CS(=O)(=O)C1(C(F)F)C=CC1 | 262 ± 9 | +1 ± 3 | [1,3] shift of a group |
| CS(=O)(O)=C1C=C(C(F)F)C1 | 274 ± 3 | +203 ± 3 | [1,3] hydrogen shift |
| CS(=O)(=O)[C@@]12C[C@]1(C(F)F)C2 | 344 ± 3 | +58 ± 3 |  |

---

Start: CC1=NN[C@H](N)[C@]1(N)CCl

| product | barrier (kJ/mol) | reaction energy (kJ/mol) | kind |
|---|---|---|---|
| C/C(=N/N)C(N)(C=N)CCl | 232 ± 3 | +71 ± 3 |  |
| CC(=N)C(N)(CCl)C(=N)N | 275 ± 9 | -64 ± 3 |  |
| CC1=C(N)C(N)N=N1.CCl | 302 ± 3 | +85 ± 3 | loss of chloromethane |
| C=C1NN[C@H](N)[C@]1(N)CCl | 321 ± 3 | +66 ± 3 | [1,3] hydrogen shift |
| C/C(=N/NC=N)C(N)CCl | 417 ± 3 | +51 ± 3 |  |

---

Start: CS(=O)C1=CCC1

| product | barrier (kJ/mol) | reaction energy (kJ/mol) | kind |
|---|---|---|---|
| C=CC(=C)S(C)=O | 148 ± 2 | -45 ± 2 | ring opening |
| [CH2-][S+](O)C1=CCC1 | 213 ± 2 | +118 ± 2 | [1,3] hydrogen shift |
| C[S+](O)C1=C[CH-]C1 | 242 ± 2 | +112 ± 2 | [1,5] hydrogen shift |
| CSOCC1=CC1 | 309 ± 2 | +115 ± 2 |  |
| C#CS(C)=O.C=C | 326 ± 9 | +162 ± 2 | retro-[2+2] cycloaddition |

---

Start: C=C1CC1C#N.CN[Si](C)(C)S

| product | barrier (kJ/mol) | reaction energy (kJ/mol) | kind |
|---|---|---|---|
| CN([C@]1(C)C[C@@H]1C#N)[Si](C)(C)S | 181 ± 4 | -141 ± 4 | addition |